[R]CC#N with formic acid: calculated barriers against R (gas phase, electronic energies; relative to separate molecules; closed-shell steps only; lowest routes found; ±0.6 kcal/mol)

R = bromo: N#CCBr.O=CO → O=C/N=C(\O)CBr

| R | barrier (kcal/mol) | reaction energy (kcal/mol) |
|---|---|---|
| trifluoromethoxy | 58.6 | -10.9 |
| bromo | 59.1 | -10.0 |
| cyanomethyl | 61.2 | -9.6 |
| acetoxy | 58.2 | -10.9 |
| fluoro | 59.1 | -9.4 |
| H | 60.2 | -7.3 |